Computed reactions, easiest found (gas phase, no zero-point energy; products apart; closed-shell steps only; ±0.8 kcal/mol)

reaction, barrier, reaction energy (kcal/mol)
CC(=O)NCC(=O)/N=C/C(=O)O -> C.O=C=NCC(=O)/N=C/C(=O)O | 88 | 18